Easiest reactions found, calculated (gas phase, no zero-point energy; products apart; machine-learned potential)

reaction, reaction energy, barrier (eV)
COC#CC1=NCN1 -> C=NC(=N)C#COC | -0.41 ± 0.02 | 1.14 ± 0.02
COC#CC1=NCN1 -> C=N.COC#CC#N | -0.08 ± 0.02 | 2.20 ± 0.09
COC#CC1=NCN1 -> C(=C1NCN1)=C1CO1 | 0.51 ± 0.02 | 2.71 ± 0.03
COC#CC1=NCN1 -> CN1CNC1=C=C=O | -1.50 ± 0.02 | 2.73 ± 0.02